Easiest reactions found, calculated (gas phase, electronic energies; products apart; closed-shell steps only; from a machine-learned potential)

From C/C(C[SiH3])=C(/C)C(C)N

| product | barrier (kJ/mol) | reaction energy (kJ/mol) |
|---|---|---|
| C=C(C[SiH3])/C(C)=C\C.N | 249 ± 3 | +60 ± 3 |
| C=C(C)C(=C)C(C)N.[SiH4] | 257 ± 3 | +120 ± 3 |
| C.C=C(C[SiH3])/C(C)=C/N | 294 ± 3 | +55 ± 3 |
| C[C@@H]1N[C@@]1(C)[C@@H](C)C[SiH3] | 332 ± 3 | +46 ± 3 |

---

From N/N=C1/CCC=N1

| product | barrier (kJ/mol) | reaction energy (kJ/mol) |
|---|---|---|
| N=N[C-]1CCC=[NH+]1 | 178 ± 2 | +144 ± 2 |
| NNC1=NC=CC1 | 353 ± 2 | +18 ± 2 |

---

From CCCCC/C=C\O

| product | barrier (kJ/mol) | reaction energy (kJ/mol) |
|---|---|---|
| C=CCC.C=CCO | 270 ± 2 | +118 ± 1 |
| C=CC=O.CCCC | 282 ± 1 | +53 ± 1 |
| C[C@@H]1CCCC[C@@H]1O | 427 ± 1 | -89 ± 1 |

---

From C#CC(S)C(C)(C)C

| product | barrier (kJ/mol) | reaction energy (kJ/mol) |
|---|---|---|
| CC(C)(C)C=C=CS | 228 ± 3 | -12 ± 2 |
| C=C1SC1C(C)(C)C | 251 ± 2 | -51 ± 2 |
| C=C(C)C.C=C=CS | 262 ± 2 | +94 ± 2 |
| C#CC=S.CC(C)C | 327 ± 3 | +100 ± 2 |
| CC1(C)C=C(S)CC1 | 329 ± 2 | -138 ± 2 |